Calculated reaction path (electronic energies, gas phase; from a machine-learned potential, ±0.6 kcal/mol)

ClCc1cccc(Cl)c1 → C=C1C=CC(Cl)C(Cl)=C1 ([1,5] shift of a group)

Reactant (Å):
C -0.1 0.5 1.2
C -0.1 -0.8 1.7
C -0.0 -1.9 0.8
C 0.1 -1.7 -0.6
C 0.1 -0.4 -1.1
C 0.1 0.7 -0.2
C 0.1 2.1 -0.7
Cl -1.6 2.7 -1.1
Cl 0.2 -3.0 -1.7
H -0.1 1.3 1.8
H -0.2 -1.0 2.7
H -0.0 -2.9 1.2
H 0.2 -0.2 -2.1
H 0.4 2.8 -0.0
H 0.6 2.2 -1.7

Transition state (Å), 72.7 kcal/mol above it:
C 0.5 0.6 1.2
C -0.1 -0.6 1.6
C -0.4 -1.5 0.6
C 0.2 -1.4 -0.7
C 0.8 -0.3 -1.1
C 0.7 0.8 -0.2
C 0.2 2.0 -0.7
Cl -2.4 0.4 -0.4
Cl 0.1 -2.8 -1.7
H 0.6 1.4 1.9
H -0.4 -0.7 2.6
H -1.0 -2.3 0.8
H 1.1 -0.1 -2.1
H -0.2 2.8 -0.0
H 0.0 2.1 -1.7

Product (Å), at 25.8 kcal/mol:
C 0.1 0.8 1.1
C -0.5 -0.4 1.5
C -0.8 -1.5 0.5
C -0.2 -1.3 -0.8
C 0.3 -0.1 -1.2
C 0.5 1.0 -0.3
C 1.1 2.2 -0.7
Cl -2.6 -1.7 0.4
Cl -0.4 -2.6 -1.9
H 0.2 1.6 1.8
H -0.9 -0.5 2.5
H -0.4 -2.4 0.9
H 0.7 -0.0 -2.2
H 1.2 3.0 0.0
H 1.4 2.3 -1.7

Bond lengths, start to saddle to product (Å; atoms in order): C7–Cl8 1.80, 3.04, 5.45; C3–Cl8 5.19, 2.93, 1.82